Loss of nitrogen: 6 computed examples (electronic energies, gas phase; products apart; closed-shell steps only; from a machine-learned potential)

barrier, reaction energy in eV
CC#CC(C)(C=S)N=N | CC#C/C(C)=C/S.N#N | 2.76 ± 0.03 | -2.62 ± 0.03
N=NC1CCN=C1CF | FCC1=CCCN1.N#N | 0.70 ± 0.03 | -2.08 ± 0.03
C[C@@H]1S[C@H]2C[C@H](N=N)[C@@]12F | C[C@@H]1S[C@H]2CC[C@@]12F.N#N | 2.88 ± 0.09 | -2.39 ± 0.03
CCC(=N)C(C)(C)N=N | CCC(N)=C(C)C.N#N | 0.34 ± 0.03 | -2.17 ± 0.03
N1=NN2OC2O1 | N#N.O=CN=O | 0.44 ± 0.02 | -3.08 ± 0.09
CC#CC(C)(C=S)N=N | CC=C=C(C)C=S.N#N | 0.20 ± 0.03 | -2.71 ± 0.03